Loss of ammonia, calculated barrier and reaction energy (electronic energies, gas phase; products apart; closed-shell steps only; ±0.6 kcal/mol)

barrier, reaction energy in kcal/mol
CN[C@H](N)[C@H](Cl)C(C)=O>>CN/C=C(\Cl)C(C)=O.N  53.6  7.0
C[C@H](N=N)[C@](C)(O)[C@H](N)O>>C[C@H](N=N)[C@](C)(O)C=O.N  46.7  11.6
NC1COC(=O)N1>>N.O=C1N=CCO1  50.7  20.6
CC/C(C)=C/P(N)N>>C/C=C(C)\C=P\N.N  64.0  25.2
C#CC(C)OC(C)(C)N>>C#CC(C)OC(=C)C.N  78.1  21.8
CCC(C)(OC)C(=N)N>>CCC(C)(C#N)OC.N  64.7  10.3
NN1CC(Cl)C1>>ClC1C=NC1.N  68.2  -6.0
C[Si@]1(F)N=C(F)C[C@@]1(N)O>>C[Si]1(F)N=C(F)CC1=O.N  45.4  12.3
CC[C@H](F)C[C@H](C)CCN>>C=C[C@@H](C)C[C@@H](F)CC.N  72.3  13.9
CC(NN)C(C)(C)C>>CC(=N)C(C)(C)C.N  75.7  -17.0
CC1(C)CC(N)(N)CC(F)O1>>CC1(C)CC(=N)CC(F)O1.N  54.5  11.9
CC#CC1=CNCN1N>>CC#CC1=NCN=C1.N  43.8  -24.6